[1,3] shift of a group, calculated reaction energy (electronic energies, gas phase; closed-shell steps only)

(reaction energy; kcal/mol)
CO/C=C(\Cl)[C@H]1O[C@@]1(C)O | CO[C@H]1O[C@@](C)(O)C=C1Cl | -25.5 ± 0.7
C/C=C(\S)ONC1(O)CC1 | CC(NC1(O)CC1)C(=O)S | -53.5 ± 0.7
O=CCC(=O)CBr | C=COC(=O)CBr | 1.2 ± 0.5
C#CCC(O)CC(=O)C[N+](=O)[O-] | C#CCC(O)CC(=O)O[N+](=C)[O-] | 9.7 ± 0.8
CNCN(C)C(=O)N=S | CNCN(C)SN=C=O | -14.8 ± 2.1
COC(F)C#CCF | C=C=C(F)C(F)OC | -0.8 ± 0.6
FC1=NC(Cl)(Cl)CO1 | FC1(Cl)N=C(Cl)CO1 | -1.2 ± 0.6
C/C=C(/[C@H](C)CCl)[C@H](Cl)N=O | C[C@H](CCl)/C(=C\Cl)[C@H](C)N=O | -1.1 ± 0.8
CC(O)(Br)/C=C/C#N | C/C(O)=C\C(Br)C#N | 4.0 ± 0.6
CCN1C/C1=C\O | C=C1C(O)N1CC | -4.8 ± 0.5
O=C(CC(O)[SiH3])C[N+](=O)[O-] | C=[N+]([O-])OC(=O)CC(O)[SiH3] | 8.6 ± 0.7
CCN=C=C(C)C=C=N | CCC(C)(C#N)C=C=N | -28.0 ± 0.6
COC(F)C#CCF | COC(=C=CF)CF | 2.1 ± 0.6
CC(=O)OC1C=C=NN1 | CC(=O)O[C@H]1N[C@H]1C#N | -69.0 ± 2.1
CC[SH+]C(C)=O | CCOC(C)=[SH+] | -4.5 ± 0.4